Computed reactions, easiest found (gas phase, no zero-point energy; products apart; machine-learned potential, ±0.6 kcal/mol)

reaction, barrier, reaction energy (kcal/mol)
CC(O)/C(=C\S)CO -> C/C=C(/C=S)CO.O | 32 | 7
CC(O)/C(=C\S)CO -> C/C(O)=C(\C=S)CO.[H][H] | 53 | 20
CC(O)/C(=C\S)CO -> C.O/C=C(/C=S)CO | 62 | 7
CC(O)/C(=C\S)CO -> C[C@H](O)[C@@H](C=S)CO | 64 | 0
CC(O)/C(=C\S)CO -> C=C(C=S)C(C)O.O | 64 | 7
CC(O)/C(=C\S)CO -> C[C@H]1O[C@]1(CO)CS | 72 | 9
CC(O)/C(=C\S)CO -> C[C@H](O)[C@]1(CS)CO1 | 72 | 10